Computed reactions, easiest found (gas phase, electronic energies; machine-learned potential)

reaction, barrier, reaction energy (kcal/mol)
C#CC1(C)NS1>>C#C/C(C)=[NH+]/[S-]  26.1 ± 2.0  -8.3 ± 0.4
C#CC1(C)NS1>>C#CC(=C)SN  76.8 ± 0.4  -6.9 ± 0.4